Isomers, calculated energies in kcal/mol (electronic energies, gas phase; best shapes found; ±0.6 kcal/mol)

CO/C=N/OCC(N)=S < CO/C=N/OCC(=N)S < COC1NOCC(=N)S1 < CO/C=N/O/C=C(\N)S
0.0, 12.4, 12.5, 15.8